Calculated reactions, lowest barriers found (gas phase, electronic energies; relative to separate molecules; ±3 kJ/mol)

product, barrier, reaction energy (kJ/mol)

From C=C1NCS1.NOC(=S)Cl
NOC(Cl)SCC1=NCS1	103	-93
S=C(Cl)ONCC1NCS1	315	-65